Computed reactions and their energies (gas phase, no zero-point energy; products apart, ions in contact; closed-shell steps only; from a machine-learned potential)

From COC(ON)SO

| product | reaction energy (kcal/mol) |
|---|---|
| COC=O.NSO | -45.7 ± 0.5 |
| CO/C=[S+]/O.N[O-] | 47.4 ± 2.1 |
| COC(O)SON | -2.8 ± 0.5 |
| COC(=S)ON.O | -20.4 ± 0.5 |
| CON.O=CSO | 1.5 ± 0.5 |